Loss of hydrogen, calculated (electronic energies, gas phase; products apart; closed-shell steps only)

barrier, reaction energy in eV
- CC1=C[C@](C)([SiH3])C[C@@H]1O → CC1=C[C@@]2(C)C[C@@H]1O[SiH2]2.[H][H]: 2.13 ± 0.03, -0.07 ± 0.03
- C[BH2-][SH+]CC#CC → CBSCC#CC.[H][H]: 2.16 ± 0.02, -0.27 ± 0.02
- C#CCPO → C#CCP=O.[H][H]: 3.14 ± 0.02, 1.29 ± 0.02
- CP1O[SiH2]OC(CS)=C1N → CP1O[SiH2]O/C(=C/S)C1=N.[H][H]: 3.31 ± 0.03, 1.36 ± 0.03
- COC1=C(Br)CN1 → COC1=C(Br)C=N1.[H][H]: 3.52 ± 0.02, 2.61 ± 0.02
- COP(C)C=O → CP1OCC1=O.[H][H]: 3.98 ± 0.02, 1.12 ± 0.02